Isomers, calculated energies in kJ/mol (gas phase, electronic energies; best shapes found)

CC(=O)ONC=N < CC1ON=CNO1 < C=CON/C=N\O < C=CO/N=C\NO < CC1ON[C]NO1
0, 190 ± 2, 265 ± 2, 270 ± 2, 281 ± 2

---

CCC(=O)NC(C)=S < CCC(=O)/N=C(\C)S < C=C(S)NC(=O)CC < C/C=C1/NC(C)(S)O1
0, 52 ± 2, 56 ± 2, 173 ± 2

---

CCC(C)(CC)[SiH2]N < CCC(C)[SiH2]CCN < CCC(C)([SiH3])CCN
0, 89 ± 2, 122 ± 2

---

CC1(S)CSCS1 < C[C@H]1SCS[C@H]1S < CSCSC(C)=S < CC(=S)CSCS < C/C(S)=C/SCS < C=C(S)CSCS < [CH2-][SH+]CSC(C)=S
0, 2 ± 2, 32 ± 2, 61 ± 2, 66 ± 2, 76 ± 2, 268 ± 2

---

NCC1C=CCCC1 < C1CC[C@H]2NC[C@H]2C1 < C1CC[C@H]2NC[C@@H]2C1 < C=CCC/C=C/CN
0, 50 ± 2, 81 ± 2, 93 ± 2

---

[SiH3]C1C=CCCC1 < C1CC[C@@H]2[SiH2][C@@H]2C1 < CC/C=C\C=C\[SiH3] < C=C/C=C(/[SiH3])CC < C=CCC/C=C\[SiH3] < C=CCC([SiH3])C=C
0, 60 ± 2, 63 ± 2, 67 ± 2, 91 ± 2, 96 ± 2

---

C=N/C=C\CCN < CN1C=CCCN1 < C=CCN(C)N=C < C=C/C=C\N(C)N < C[NH+]1C=C[CH-]CN1
0, 27 ± 2, 93 ± 2, 94 ± 2, 233 ± 2

---

C[C@]1(O)C[C@H]2CC=C[C@@H]1[C@H]2F < CC(=O)C[C@H]1CCC=C[C@H]1F < CC1=C[C@H]2CC[C@H](C[C@H]2F)O1
0, 4 ± 3, 23 ± 3

---

O=CC1(C=O)CC1 < C=C1COC=CO1 < O=C=CC1(O)CC1 < C1=COC2(CC2)O1 < O=CC1OC12CC2 < O=CC(O)C1=CC1 < O/C=C1/OC12CC2
0, 50 ± 1, 58 ± 1, 106 ± 1, 147 ± 1, 170 ± 1, 236 ± 1

---

C=CC(Br)=C=C=C=O < O=C=CC(Br)=C1C=C1 < O=C=C=C(Br)C1=CC1
0, 79 ± 2, 100 ± 2